Computed reactions, easiest found (gas phase, electronic energies; products apart; closed-shell steps only)

reaction, reaction energy, barrier (kcal/mol)
CC([SiH3])C#N -> CC=C=N[SiH3] | 11.5 ± 0.3 | 53.6 ± 0.4
CC([SiH3])C#N -> CC1[SiH2]C1=N | 40.1 ± 0.3 | 74.1 ± 0.4
CC([SiH3])C#N -> CC(=[SiH2])C#N.[H][H] | 50.5 ± 0.3 | 86.0 ± 0.4
CC([SiH3])C#N -> CC([SiH3])=C=N | 20.7 ± 0.3 | 87.0 ± 0.3
CC([SiH3])C#N -> [C-]#[N+][SiH2]CC | -8.8 ± 0.3 | 91.2 ± 0.4
CC(=O)NC(C#N)Cc1ccccc1 -> C=C=O.N#CC(N)Cc1ccccc1 | 39.7 ± 1.0 | 76.9 ± 1.0
CC(=O)NC(C#N)Cc1ccccc1 -> C.N#CC(Cc1ccccc1)N=C=O | 18.5 ± 1.0 | 86.8 ± 1.0
CC(=O)NC(C#N)Cc1ccccc1 -> CC(=O)N1C(=N)C1Cc1ccccc1 | 38.7 ± 1.0 | 87.9 ± 1.0
CC(=O)NC(C#N)Cc1ccccc1 -> CC1(O)N=C=C(Cc2ccccc2)N1 | 72.2 ± 1.0 | 103.6 ± 2.2
CC(C)(C)CC(C#N)CC(=O)O -> CC(C)(C)CC(C#N)C=C(O)O | 25.3 ± 0.8 | 74.9 ± 0.8
CC(C)(C)CC(C#N)CC(=O)O -> CC(C#N)CC(C)(C)C.O=C=O | -5.3 ± 0.8 | 81.9 ± 0.8
COC(=O)C(C#N)CCF -> C=CC(C#N)C(=O)OC.F | 14.9 ± 0.7 | 65.2 ± 0.7
COC(=O)C(C#N)CCF -> CO/C(O)=C(\C#N)CCF | 19.9 ± 0.7 | 70.8 ± 0.7
COC(=O)C(C#N)CCF -> C=CF.CO/C(O)=C\C#N | 43.7 ± 0.7 | 71.4 ± 0.7
COC(=O)C(C#N)CCF -> C=CF.COC(=O)C=C=N | 44.8 ± 0.7 | 72.0 ± 0.7
COC(=O)C(C#N)CCF -> CO.N#CC(=C=O)CCF | 39.8 ± 0.7 | 74.8 ± 0.7
COC(=O)C(C#N)CCF -> COC(=O)C(=C=N)CCF | 19.2 ± 0.7 | 82.8 ± 0.7
COC(=O)C(C#N)CCF -> COC(=O)[C@H]1C[C@H](F)C1=N | 18.4 ± 0.7 | 104.3 ± 0.7
N#CC(Cc1ccco1)c1cccs1 -> C=C1OC=CC1N=C=Cc1cccs1 | 44.5 ± 1.0 | 56.2 ± 1.0
N#CC(Cc1ccco1)c1cccs1 -> C1=C[C@]23C[C@@H](c4cccs4)C2=N[C@H]1O3 | 60.7 ± 1.0 | 66.2 ± 1.0
N#CC(Cc1ccco1)c1cccs1 -> C1=NC1(Cc1ccco1)c1cccs1 | 40.0 ± 1.0 | 78.2 ± 2.2
CC(C#N)Cc1ccncc1 -> C=C1C=CN=CC1N=C=CC | 62.9 ± 0.8 | 71.4 ± 0.8
CC(C#N)Cc1ccncc1 -> C=C1C=CN=CC1.C=CC#N | 56.5 ± 0.8 | 73.2 ± 0.8
CC(C#N)Cc1ccncc1 -> C=CCc1ccncc1.[C-]#[NH+] | 46.9 ± 0.8 | 97.6 ± 0.8
CC(C#N)Cc1ccncc1 -> N#C[C@H]1CC2=CCN=C[C@H]2C1 | 19.2 ± 0.8 | 100.6 ± 0.8